Computed activation energies (gas phase, electronic energies; relative to the pair in contact; closed-shell steps only)

From O.[C-]#CCBr
  C=C=CO.[Br-]   barrier 29.3 ± 0.3 kcal/mol

From CC(=O)OC=C=[N+]([O-])[O-].CO
  CO[N+]([O-])=C=COC(C)=O.[OH-]   barrier 93.9 ± 0.8 kcal/mol

From CC(C)=C1C=CC(=[NH2+])C=C1.O
  CC(C)(O)C1C=CC(=[NH2+])C=C1   barrier 46.9 ± 0.8 kcal/mol
  CC(C)=C1C=CC(N)(O)C[CH+]1   barrier 77.3 ± 0.8 kcal/mol

From CSCC(=O)C=O.[O-]C(F)(F)F
  CS/C=C(\[O-])C(O)OC(F)(F)F   barrier 40.7 ± 0.9 kcal/mol
  CSCC(O)([C-]=O)OC(F)(F)F   barrier 61.1 ± 0.9 kcal/mol
  COC(OC(F)(F)F)C(=O)C[S-]   barrier 84.3 ± 0.8 kcal/mol